Loss of ethanol, calculated (gas phase, electronic energies; products apart; closed-shell steps only; from a machine-learned potential, ±2 kJ/mol)

barrier, reaction energy in kJ/mol
C=NC(C)(O)OCC → C=NC(=C)O.CCO: 264, 96
CCOC(=O)C(Cl)(Cl)C(C)N → CC1NC(=O)C1(Cl)Cl.CCO: 362, 104
C=NC(C)(O)OCC → C=NC(C)=O.CCO: 170, 35
CCOC(C)CP → C/C=C\P.CCO: 275, 73